Calculated relative energies of isomers, kcal/mol (electronic energies, gas phase; best shapes found)

isomer,energy
CCC(=O)OCl,0.0
CCC1(Cl)OO1,41.7 ± 0.4
C/C=C(\Cl)OO,46.8 ± 0.4

isomer,energy
C=C(NC=O)C(C)C,0.0
C=C(/N=C/O)C(C)C,9.6 ± 0.6
CC(C)C1=NC(O)C1,21.6 ± 0.6

isomer,energy
C[C@]1(N)C=NO[C@H]1N,0.0
CC(N)(C=N)/C=N\O,14.0 ± 0.6
C[C@]12N[C@H]1NO[C@H]2N,24.2 ± 0.6
CC(N)(C=N)CN=O,28.2 ± 0.6
C[C@]1(N)[C]NO[C@H]1N,34.5 ± 0.6
C/C(N)=C\[N-]OC=[NH2+],48.7 ± 0.6

isomer,energy
CCC(=N)C(C)(O)C=O,0.0
CCC(=N)[C@]1(O)O[C@@H]1C,17.4 ± 0.6
CCC1=C(O)C(C)ON1,42.7 ± 0.6

isomer,energy
CO[N-]c1cccc(C#[NH+])c1,0.0
CO/N=C1\C=C=CC(C=N)=C1,5.5 ± 2.2
CONC1=CC(=C=N)C=C=C1,26.1 ± 2.2

isomer,energy
O=c1o[nH][pH]c1=O,0.0
N=[PH]=C1OOC1=O,61.9 ± 0.5
N1OC2=C(OO2)P1,119.0 ± 0.5

isomer,energy
CC(=O)C(=N)C/C=N/S,0.0
C=C1OC(NS)CC1=N,1.8 ± 0.6
C=C(O)C(=N)C/C=N/S,8.3 ± 0.6
C=C(C#N)OC(C)NS,8.5 ± 0.6
C=C1OC(N[S-])CC1=[NH2+],29.1 ± 2.1

isomer,energy
CC1CC(C#N)=CN1,0.0
C=CC/C(C#N)=C\N,12.7 ± 0.6
C[C@H]1C[C@@]1(C#N)C=N,19.7 ± 0.6

isomer,energy
N#C/N=C1/OCC(C=O)O1,0.0
N#CC1=NOCC(C=O)O1,39.5 ± 0.7
C=C(C=O)O/C(C#N)=N\O,46.7 ± 0.7
N#CC1=NOC/C(=C\O)O1,47.1 ± 0.7
C=C(C=O)OC(C#N)N=O,66.2 ± 0.7
C=COC(C#N)(C=O)N=O,75.1 ± 0.7

isomer,energy
BC1=CN(CCl)CO1,0.0
B/C(=C/N=C)OCCl,16.7 ± 0.6
[BH3-]c1c[n+](CCl)co1,18.4 ± 0.6
[BH2-]=C1C[N+](CCl)=CO1,24.7 ± 0.6
[BH3-]C1=C/[N+](=C/Cl)CO1,38.1 ± 0.6
BC1[C]N(CCl)CO1,39.6 ± 0.6